Computed reactions, easiest found (gas phase, no zero-point energy; products apart; from a machine-learned potential)

From C#CCC(CBr)OC(C)=O

| product | barrier (eV) | reaction energy (eV) |
|---|---|---|
| C#C/C=C\CBr.CC(=O)O | 2.14 ± 0.03 | 0.61 ± 0.03 |
| C#C/C=C/CBr.CC(=O)O | 2.27 ± 0.03 | 0.64 ± 0.03 |
| Br.C#CCC(=C)OC(C)=O | 2.85 ± 0.03 | 0.99 ± 0.03 |
| C=C=C.CC(=O)O/C=C\Br | 2.87 ± 0.03 | 1.25 ± 0.03 |
| C=C=C.CC(=O)O/C=C/Br | 2.87 ± 0.03 | 1.40 ± 0.03 |
| C[C@@]1(O)C=C=C[C@@H](CBr)O1 | 2.89 ± 0.03 | 1.44 ± 0.03 |
| C#CCC(CBr)OC(=C)O | 3.25 ± 0.03 | 1.24 ± 0.03 |

From C#CC(C)OC(C)=O

| product | barrier (eV) | reaction energy (eV) |
|---|---|---|
| CC=C=COC(C)=O | 1.88 ± 0.02 | 0.04 ± 0.01 |
| C#CC=C.CC(=O)O | 2.23 ± 0.01 | 0.57 ± 0.01 |
| C#CC(C)OC(=C)O | 3.22 ± 0.01 | 1.18 ± 0.01 |
| C#CC(C)O.C=C=O | 3.33 ± 0.01 | 1.70 ± 0.01 |
| CC1=C=CC(C)(O)O1 | 4.19 ± 0.09 | 1.72 ± 0.01 |

From CC(=O)OC(C[SiH3])OC(C)=O

| product | barrier (eV) | reaction energy (eV) |
|---|---|---|
| CC(=O)OC(C)=O.O=CC[SiH3] | 1.63 ± 0.03 | 0.93 ± 0.03 |
| CC(=O)O[C@@H]1C[SiH2]O[C@@H](C)O1 | 1.88 ± 0.03 | -0.89 ± 0.03 |
| C=COC(C)=O.CC(=O)O[SiH3] | 1.94 ± 0.03 | -0.02 ± 0.03 |
| CC(=O)O.CC(=O)O/C=C\[SiH3] | 2.03 ± 0.03 | 0.78 ± 0.03 |
| C=C(O)OC(C[SiH3])OC(C)=O | 3.21 ± 0.03 | 1.16 ± 0.03 |

From CC(=O)OCC(Cl)OC(C)=O

| product | barrier (eV) | reaction energy (eV) |
|---|---|---|
| CC(=O)Cl.CC(=O)OCC=O | 2.02 ± 0.03 | 0.91 ± 0.03 |
| CC(=O)O.CC(=O)O/C=C\Cl | 2.56 ± 0.03 | 0.74 ± 0.03 |
| C=C(Cl)OC(C)=O.CC(=O)O | 2.64 ± 0.03 | 0.81 ± 0.03 |
| C=C(O)OC(Cl)COC(C)=O | 3.32 ± 0.03 | 1.20 ± 0.03 |
| C=C=O.CC(=O)OC(Cl)CO | 3.42 ± 0.03 | 1.69 ± 0.03 |